[1,3] shift of a group: 6 computed examples (gas phase, electronic energies; closed-shell steps only)

barrier, reaction energy in kcal/mol
CCC(=O)C1CC1=O | CCC1=CCC(=O)O1 | 17.9 ± 0.3 | -37.8 ± 0.3
CC1=C2O[C@@H](C[C@]2(C)Br)[C@H]1Cl | C[C@]12C(=O)[C@@](C)(Br)C[C@H]1[C@H]2Cl | 38.4 ± 2.1 | -46.8 ± 0.8
CC1(F)SCC1=C=N | C=C1C(=N)SC1(C)F | 43.0 ± 2.1 | -16.1 ± 0.6
O=C=C(O)C1=NCC=C1 | O=C1C=CCN=C=C1O | 62.6 ± 0.6 | 20.9 ± 0.6
COC(C)=C=C(C)CBr | CC(=O)/C(C)=C(/C)CBr | 66.1 ± 0.6 | -32.2 ± 0.6
CC1(C#CCBr)CC1 | CC(=C=C1CC1)CBr | 94.5 ± 2.1 | 7.8 ± 0.6